Lowest calculated barriers found (electronic energies, gas phase; relative to separate molecules; products apart, ions in contact; closed-shell steps only; machine-learned potential)

BC.O=C(O)CBr
  CBO.O=CCBr   energy change -1.34 ± 0.02 eV   activation energy 0.51 ± 0.02 eV
  CBOC(=O)CBr.[H][H]   energy change -1.07 ± 0.02 eV   activation energy 0.75 ± 0.02 eV
  BOC(=O)CBr.C   energy change -1.19 ± 0.02 eV   activation energy 0.99 ± 0.02 eV
  BO.CC(=O)CBr   energy change -1.11 ± 0.02 eV   activation energy 1.39 ± 0.02 eV
  CBBr.CC(=O)O   energy change -1.78 ± 0.02 eV   activation energy 2.13 ± 0.02 eV

CC(C)=CC(C)C
  C.C=C(C)/C=C/C   energy change 0.73 ± 0.01 eV   activation energy 3.42 ± 0.01 eV  (loss of methane)
  CC(C)[C@@H]1C[C@H]1C   energy change 0.32 ± 0.01 eV   activation energy 3.79 ± 0.09 eV

CNC1CNN1C
  C/N=C/CNNC   energy change -0.24 ± 0.02 eV   activation energy 2.60 ± 0.02 eV

C=C/C=C(\C)NC(C)N
  C[C@@H](N)N[C@]1(C)C=CC1   energy change 0.73 ± 0.03 eV   activation energy 1.86 ± 0.03 eV  (ring closure (ring of 4))
  C=C/C=C(C)/N=C/C.N   energy change 0.56 ± 0.03 eV   activation energy 2.48 ± 0.03 eV  (loss of ammonia)
  C=C/C=C(\C)N.CC=N   energy change 0.70 ± 0.03 eV   activation energy 2.74 ± 0.03 eV
  C=C/C=C(\C)N.C=CN   energy change 0.83 ± 0.03 eV   activation energy 2.92 ± 0.03 eV
  C=CC/C(C)=N/C(C)N   energy change 0.16 ± 0.03 eV   activation energy 2.92 ± 0.03 eV  ([1,3] hydrogen shift)
  C=C/C=C(\C)NC=C.N   energy change 0.72 ± 0.03 eV   activation energy 3.41 ± 0.03 eV  (loss of ammonia)

C=CC(=C)OC.Clc1ccc(CBr)cc1
  C=C(OC)[C@@H]1C[C@@H]2C=C(CBr)[C@H]1C=C2Cl   energy change 0.01 ± 0.05 eV   activation energy 1.38 ± 0.05 eV  ([4+2] cycloaddition)
  C/C=C(\Cc1cc(Cl)ccc1CBr)OC   energy change -1.02 ± 0.05 eV   activation energy 1.97 ± 0.10 eV  (addition)
  C=C(/C=C\C1C=C(CBr)CC=C1Cl)OC   energy change 0.37 ± 0.05 eV   activation energy 2.83 ± 0.05 eV  (addition)

CN1[C@@H]2C(=N)C[C@@H]21
  C=CN(C)C=C=N   energy change -0.20 ± 0.02 eV   activation energy 1.81 ± 0.02 eV
  C=NC1C=C(N)C1   energy change -0.62 ± 0.02 eV   activation energy 2.36 ± 0.02 eV
  C=NC1CC(=N)C1   energy change -0.81 ± 0.02 eV   activation energy 2.94 ± 0.02 eV
  C[C@H]1[C@@H](C#N)N1C   energy change -1.14 ± 0.02 eV   activation energy 3.48 ± 0.03 eV
  CN1CC1CC#N   energy change -1.11 ± 0.02 eV   activation energy 3.57 ± 0.02 eV

NC[C@@](Br)(C(=O)Br)[C@@H](N)O
  NC/C(Br)=C(/O)Br.NC=O   energy change 0.82 ± 0.03 eV   activation energy 1.13 ± 0.03 eV
  Br.N[C@@H](O)[C@@]1(Br)CNC1=O   energy change 0.50 ± 0.03 eV   activation energy 1.19 ± 0.03 eV  (loss of hydrogen bromide)
  Br.NC[C@@]1(Br)C(=O)O[C@@H]1N   energy change 0.45 ± 0.03 eV   activation energy 1.47 ± 0.03 eV  (loss of hydrogen bromide)
  N.NCC(Br)(C=O)C(=O)Br   energy change 0.68 ± 0.03 eV   activation energy 1.65 ± 0.03 eV  (loss of ammonia)
  N=CO.NC/C(Br)=C(\O)Br   energy change 1.40 ± 0.03 eV   activation energy 1.69 ± 0.03 eV

C=CC(=O)O.S=C/N=C1\CN1
  O=C(O)CCN(C=S)C1=NC1   energy change -1.42 ± 0.03 eV   activation energy 1.06 ± 0.03 eV  (addition)
  O=C(O)CCN1C/C1=N\C=S   energy change -0.97 ± 0.03 eV   activation energy 2.17 ± 0.03 eV  (addition)

C[C@@H](CBr)[C@H]1CO1
  CC(=O)C(C)CBr   energy change -1.21 ± 0.02 eV   activation energy 2.64 ± 0.09 eV
  CC(CBr)CC=O   energy change -0.92 ± 0.02 eV   activation energy 2.69 ± 0.09 eV
  C/C(=C\CO)CBr   energy change -0.46 ± 0.02 eV   activation energy 2.72 ± 0.02 eV
  OC[C@H]1C[C@H]1CBr   energy change -0.20 ± 0.02 eV   activation energy 3.22 ± 0.02 eV
  C[C@H]1C[O+]2C[C@H]12.[Br-]   energy change 2.57 ± 0.02 eV   activation energy 3.34 ± 0.02 eV  (loss of bromide)

CO.FCCBr
  Br.COCCF   energy change 0.20 ± 0.02 eV   activation energy 2.25 ± 0.02 eV
  COCCBr.F   energy change -0.19 ± 0.02 eV   activation energy 2.57 ± 0.02 eV

O.O=CCBr
  OC(O)CBr   energy change -0.57 ± 0.02 eV   activation energy 1.52 ± 0.02 eV  (addition)
  Br.O=CCO   energy change 0.23 ± 0.02 eV   activation energy 2.25 ± 0.02 eV
  O=C(O)CBr.[H][H]   energy change -0.01 ± 0.02 eV   activation energy 2.96 ± 0.02 eV
  CBr.O=CO   energy change -0.49 ± 0.02 eV   activation energy 2.97 ± 0.02 eV

C=C(O)NC(C)=N
  C=C(O)/N=C(\C)N   energy change 0.12 ± 0.02 eV   activation energy 2.06 ± 0.02 eV  ([1,3] hydrogen shift)
  CC(=N)NC(C)=O   energy change -0.75 ± 0.02 eV   activation energy 2.32 ± 0.02 eV  ([1,3] hydrogen shift)
  C=C=NC(C)=N.O   energy change 1.38 ± 0.02 eV   activation energy 2.76 ± 0.02 eV  (loss of water)